[1,2] hydrogen shift: 6 computed examples (electronic energies, gas phase; closed-shell steps only; machine-learned potential)

(reaction energy; eV)
C[C@H]1C[C@@H]2N=C(Cl)S[C@@H]2P1 | C[C@H]1C[C-]2[NH+]=C(Cl)S[C@@H]2P1 | +1.98 ± 0.03
Cc1cn(C)nc1S | CC1=[C-][NH+](C)N=C1S | +2.79 ± 0.02
NC1=NCNC1=S | NC1=C([S-])[NH2+]C=N1 | +2.10 ± 0.02
O=N[SiH2]NC1C=NOC1 | O=N[SiH2]NC1[C]NOC1 | +1.50 ± 0.09
COc1cscc1O | [CH2-][OH+]c1cscc1O | +3.94 ± 0.03
CN[C@](C)(N)[C@H]1CS1 | CNC(C)(N)C1[CH-][SH+]1 | +2.70 ± 0.02